Lowest calculated barriers found (electronic energies, gas phase; reactants and products apart; closed-shell steps only; machine-learned potential)

product, reaction energy, barrier (kcal/mol)

Reactions of CC1(C)C(=N)O[C@H](F)[C@H]1Cl
CC(C)(C(=N)F)C(Cl)C=O	11.8 ± 0.7	58.5 ± 0.7
CC1(C)C(=N)O[C@@H](Cl)[C@@H]1F	4.7 ± 0.7	61.8 ± 0.7
CC1(C)C(=N)OC=C1Cl.F	18.9 ± 0.7	62.8 ± 0.7  (loss of hydrogen fluoride)
CC(C)(C#N)[C@H](Cl)[C@H](O)F	4.1 ± 0.7	67.3 ± 0.7
C[C@H]1[C@@H](F)OC(=N)[C@]1(C)Cl	0.2 ± 0.7	71.3 ± 0.7
CC1(C)C=C(F)OC1=N.Cl	22.3 ± 0.7	75.3 ± 0.7  (loss of hydrogen chloride)
CC(C)(C=N)C(Cl)C(=O)F	6.8 ± 0.7	78.7 ± 0.7

* * *

Reactions of O=C(S)C1(F)C=CS1
O=C(S)/C(F)=C\C=S	-8.1 ± 0.6	21.6 ± 0.6  (ring opening)
OC(=S)C1(F)C=CS1	2.4 ± 0.6	32.6 ± 0.6  ([1,3] hydrogen shift)

* * *

Reactions of C[C@H]1C=CC[C@]1(Br)N=O
CC1=C[C@H]2C[C@]1(Br)NO2	-2.8 ± 0.6	34.3 ± 0.6
CC1C=CC/C1=[N+](\[O-])Br	7.6 ± 0.6	38.1 ± 2.1  ([1,2] shift of a group)
C/C=C\C1CC(Br)=NO1	-5.6 ± 0.6	49.1 ± 0.6  ([3,3] sigmatropic shift)
CC1(Br)C=CC/C1=N/O	-18.6 ± 0.6	52.0 ± 2.1
Br.CC1C=CC=C1N=O	11.3 ± 0.7	53.5 ± 2.1  (loss of hydrogen bromide)

* * *

Reactions of NN[C@]1(N)C(=O)C[C@@H]1N
N=N.NC1=C(O)CC1N	33.4 ± 0.6	43.1 ± 0.7
N=C(N)C(N)CC(N)=O	-60.9 ± 0.6	52.4 ± 0.7
N.N/N=C1\C(=O)CC1N	7.7 ± 0.6	58.4 ± 0.6  (loss of ammonia)

* * *

Reactions of C/C(F)=C/N
CC(F)[C]N	29.0 ± 0.3	58.5 ± 0.3  ([1,2] hydrogen shift)
C=C=CN.F	30.4 ± 0.4	69.4 ± 0.3  (loss of hydrogen fluoride)
C=C(F)CN	5.1 ± 0.3	80.1 ± 0.4  ([1,3] hydrogen shift)
C=C(F)C=N.[H][H]	34.6 ± 0.4	95.3 ± 0.4  (loss of hydrogen)

* * *

Reactions of CC(O)(CO)N[SiH3]
CC(=N)CO.O[SiH3]	3.4 ± 0.5	33.7 ± 0.5
CC(=O)CO.N[SiH3]	9.2 ± 0.5	40.2 ± 0.5
CC1(N[SiH3])CO1.O	27.2 ± 0.5	47.7 ± 0.5  (loss of water)
C/C(CO)=N/[SiH3].O	18.9 ± 0.5	59.8 ± 0.5  (loss of water)
C=C(CO)N[SiH3].O	16.4 ± 0.5	62.6 ± 0.5  (loss of water)
C.O=C(CO)N[SiH3]	-4.7 ± 0.5	79.7 ± 0.5  (loss of methane)
C.OC/C(O)=N\[SiH3]	11.0 ± 0.5	95.6 ± 0.5  (loss of methane)

* * *

Reactions of C/C(Cl)=C/OCC#N
C=C=NC(C)(Cl)C=O	6.5 ± 0.6	40.1 ± 0.6  ([3,3] sigmatropic shift)
CC(Cl)/C=[O+]\[CH-]C#N	36.9 ± 0.6	58.6 ± 0.6  ([1,4] hydrogen shift)
C=C(C)Cl.N#CC=O	10.4 ± 0.6	72.3 ± 0.6
C=C=COCC#N.Cl	32.5 ± 0.6	80.2 ± 0.6  (loss of hydrogen chloride)

* * *

Reactions of O=NC12OP1CC2=S
O=NC1=C([S-])CP=[O+]1	-4.7 ± 2.1	11.6 ± 2.1  (ring opening)
[C]1CP2OC2=NOS1	25.5 ± 0.6	37.5 ± 0.6  ([2,3] sigmatropic shift)
O/N=C1/OP=CC1=S	-47.4 ± 0.6	40.4 ± 0.6

* * *

Reactions of CC/N=C/ON.N=CCC(F)Br
CC/N=C/ON[C@H](N)C[C@H](F)Br	-24.2 ± 0.8	36.0 ± 0.8  (addition)
CC/N=C/ONNCCC(F)Br	-3.6 ± 0.8	86.5 ± 0.9  (addition)

* * *

Reactions of NCC1CCCC=N1
C1C[C@H]2CN[C@@H](C1)N2	-4.0 ± 0.6	60.2 ± 0.6
C1=[NH+][CH-]CCC1.C=N	57.2 ± 0.6	67.8 ± 0.6
N=CCCC/C=C/N	14.2 ± 0.6	72.6 ± 0.6
[C-]#[N+]C(CN)CCC	16.3 ± 0.6	89.3 ± 0.6
C=CNC(C=C)CN	24.3 ± 0.6	90.9 ± 0.6
CC/C=C\N=C\CN	17.0 ± 0.6	108.9 ± 0.6

* * *

Reactions of C/C=C1/OCN=CC1=O
C=CC1=C(O)C=NCO1	5.9 ± 0.6	35.4 ± 0.6  ([1,5] hydrogen shift)
C=N[C@H]1C(=O)C(=O)[C@@H]1C	10.5 ± 0.6	57.0 ± 0.7  ([3,3] sigmatropic shift)
CCC1=C([O-])C=[N+]=CO1	3.0 ± 0.7	66.8 ± 0.6  ([1,4] hydrogen shift)
C/C=C1/OC=NC=C1O	-2.6 ± 0.6	78.3 ± 0.7  ([1,5] hydrogen shift)

* * *

Reactions of C=CC(=C)C=N.CNC1=C(F)C1
CN[C@]12CC(C=N)=CC[C@@]1(F)C2	-76.7 ± 0.8	14.0 ± 0.8  ([4+2] cycloaddition)
C=C/C(=C/[NH-])CC1(F)C/C1=[NH+]/C	-3.5 ± 2.2	14.1 ± 0.9  (addition)
C/C(C=N)=C\CCNC1=C(F)C1	-26.5 ± 0.8	44.2 ± 2.2  (addition)